Calculated relative energies of isomers, kJ/mol (gas phase, no zero-point energy; best shapes found; machine-learned potential, ±2 kJ/mol)

| isomer | energy |
|---|---|
| C=C1NC(O)CON=C1ON | 0 |
| CC(=N)/C(=N\OCC=O)ON | 22 |
| C=C(N)/C(=N\OCC=O)ON | 26 |
| NOC1=NOC[C@H]2N[C@H]1CO2 | 277 |

---

| isomer | energy |
|---|---|
| N#CC/C=C(/O)C=O | 0 |
| N=C/C=C/C(=O)C=O | 58 |
| OC1=COC=NC=C1 | 78 |
| N=C/C=C/C(O)=C=O | 115 |
| N=CC=C=C(O)C=O | 131 |
| O=C/C(O)=C\C1C=N1 | 172 |
| O/C=C(O)\C=C1C=N/1 | 265 |
| O=C=C(O)[C@@H]1[C@H]2N[C@H]21 | 314 |

---

| isomer | energy |
|---|---|
| C/C=C1/CCNB(CC)O1 | 0 |
| CCB1NCCC(=O)C1C | 64 |
| C=NB(CC)C(C)C(C)=O | 178 |
| CCB(CC)NCC=C=O | 187 |
| C=CC(=O)CCNBCC | 189 |

---

| isomer | energy |
|---|---|
| C=N[SiH2]C(=O)CC | 0 |
| C=N[SiH2]C(=C)OC | 65 |
| COC12CCN1[SiH2]2 | 192 |

---

| isomer | energy |
|---|---|
| CC(C)OC(=O)C(C)(C)C=O | 0 |
| CC(C)OC(=O)C(=O)C(C)C | 5 |
| C=C(C)C(O)C(=O)OC(C)C | 39 |
| C=C(C)[C@H]1O[C@]1(O)OC(C)C | 169 |

---

| isomer | energy |
|---|---|
| OC1(F)CCCOC1 | 0 |
| COCCCC(=O)F | 13 |
| CCCOCC(=O)F | 20 |
| C=CCC(O)(F)CO | 41 |